Lowest calculated barriers found (gas phase, electronic energies; products apart; closed-shell steps only)

{"reactant": "C=NC(C)(C)NC(=C)C", "reactions_ev": [{"product": "CC(=N)CCN=C(C)C", "barrier": 1.28, "reaction_energy": -0.46, "error": 0.03, "type": "[3,3] sigmatropic shift"}, {"product": "C=[NH+]C(C)(C)[N-]C(=C)C", "barrier": 2.3, "reaction_energy": 1.86, "error": 0.03, "type": "[1,3] hydrogen shift"}, {"product": "C=NC(=C)C.CC(C)=N", "barrier": 2.42, "reaction_energy": 0.65, "error": 0.03}, {"product": "C=NC(C)(C)N=C(C)C", "barrier": 2.71, "reaction_energy": -0.04, "error": 0.03, "type": "[1,3] hydrogen shift"}]}

{"reactant": "CCC(C=O)(OC)PC", "reactions_ev": [{"product": "CC/C(C=O)=P/C.CO", "barrier": 2.41, "reaction_energy": 0.58, "error": 0.03, "type": "loss of methanol"}, {"product": "CCC(C=O)=[PH](C)OC", "barrier": 2.56, "reaction_energy": -0.47, "error": 0.03, "type": "[1,2] shift of a group"}, {"product": "C=O.CC/C(OC)=P/C", "barrier": 2.58, "reaction_energy": 1.16, "error": 0.03, "type": "loss of formaldehyde"}, {"product": "C=O.CC/C(OC)=P\\C", "barrier": 2.68, "reaction_energy": 0.99, "error": 0.03, "type": "loss of formaldehyde"}, {"product": "C/C=C(\\C=O)PC.CO", "barrier": 2.97, "reaction_energy": 0.53, "error": 0.03, "type": "loss of methanol"}]}

{"reactant": "C[SiH2]CC1(C)CC1", "reactions_ev": [{"product": "C=C(C)CC[SiH2]C", "barrier": 2.77, "reaction_energy": -0.28, "error": 0.02}, {"product": "CC/C(C)=C\\[SiH2]C", "barrier": 3.22, "reaction_energy": -0.34, "error": 0.09}, {"product": "C=[SiH2].CC1(C)CC1", "barrier": 4.15, "reaction_energy": 2.22, "error": 0.02}]}

{"reactant": "C[C@@]12CS[C@@](F)(C=N1)O2", "reactions_ev": [{"product": "CC1=NC(C(=O)F)SC1", "barrier": 1.12, "reaction_energy": -0.82, "error": 0.03}, {"product": "C=S.Cc1ncc(F)o1", "barrier": 1.36, "reaction_energy": 1.09, "error": 0.03, "type": "retro-[4+2] cycloaddition"}, {"product": "CC1(C=S)NC=C(F)O1", "barrier": 2.88, "reaction_energy": 1.09, "error": 0.03}, {"product": "[C-]#[N+][C@@]1(C)CS[C@H](F)O1", "barrier": 3.05, "reaction_energy": 0.57, "error": 0.03}, {"product": "CC1=NC=C(F)SCO1", "barrier": 3.2, "reaction_energy": 0.56, "error": 0.03}]}

{"reactant": "CC(F)=C=C(F)C1CN1", "reactions_ev": [{"product": "C/C(F)=C/[C@@]1(F)[C@@H]2CN21", "barrier": 1.94, "reaction_energy": -0.19, "error": 0.03}, {"product": "C=C(F)C#CC1CN1.F", "barrier": 2.76, "reaction_energy": 0.51, "error": 0.03, "type": "loss of hydrogen fluoride"}, {"product": "C=C=C=C(F)C1CN1.F", "barrier": 2.97, "reaction_energy": 0.88, "error": 0.03, "type": "loss of hydrogen fluoride"}, {"product": "CC(F)=C=C=C1CN1.F", "barrier": 3.34, "reaction_energy": 1.24, "error": 0.03, "type": "loss of hydrogen fluoride"}]}

{"reactant": "CC(N(C)N)N(C)S", "reactions_ev": [{"product": "C[C-](N(C)[NH3+])N(C)S", "barrier": 2.97, "reaction_energy": 2.95, "error": 0.02, "type": "[1,3] hydrogen shift"}, {"product": "C=NC(C)N(C)S.N", "barrier": 3.21, "reaction_energy": -0.44, "error": 0.02, "type": "loss of ammonia"}]}